Computed barriers for different R in [R]CC(O)C1CC1 (loss of water) (gas phase, no zero-point energy; products apart; closed-shell steps only; lowest routes found)

R = silyl: OC(C[SiH3])C1CC1 → O.[SiH3]/C=C/C1CC1

| R | barrier (eV) | reaction energy (eV) |
|---|---|---|
| silyl | 2.80 ± 0.02 | 0.59 ± 0.02 |
| ethyl | 3.09 ± 0.01 | 0.51 ± 0.01 |
| H | 3.02 ± 0.01 | 0.65 ± 0.01 |
| dimethylamino | 3.17 ± 0.03 | 0.49 ± 0.03 |
| oxiranyl | 3.18 ± 0.02 | 0.60 ± 0.02 |